Easiest reactions found, calculated (gas phase, electronic energies; products apart)

Start: NC1CN1C(Br)=C=S

| product | reaction energy (kJ/mol) | barrier (kJ/mol) |
|---|---|---|
| N=CC/N=C(/Br)C=S | -86 ± 2 | 77 ± 2 |
| NC1CN=C(Br)C1=S | -184 ± 2 | 101 ± 9 |
| NC(Br)CN=C=C=S | -29 ± 9 | 109 ± 9 |
| C=C(N)/N=C(/Br)C=S | -111 ± 2 | 154 ± 9 |

Start: O=S(=O)(O)OC[SiH3]

| product | reaction energy (kJ/mol) | barrier (kJ/mol) |
|---|---|---|
| O=S(=O)([O-])[OH+]C[SiH3] | +66 ± 2 | 158 ± 2 |
| O=S1(O)(O[SiH3])CO1 | +154 ± 3 | 217 ± 2 |
| C[SiH2]OS(=O)(=O)O | -205 ± 2 | 250 ± 2 |
| C=[SiH2].O=S(=O)(O)O | +125 ± 2 | 259 ± 2 |
| O=[SH]1(O)OC[SiH2]O1 | +76 ± 2 | 259 ± 2 |

Start: S=C=C1CCN=CO1

| product | reaction energy (kJ/mol) | barrier (kJ/mol) |
|---|---|---|
| S=C1OC12C=NCC2 | -4 ± 2 | 222 ± 2 |
| C=NC1OC(=C)C1=S | +64 ± 2 | 276 ± 3 |
| O=C/N=C\CC=C=S | -3 ± 2 | 314 ± 9 |